Calculated reactions, lowest barriers found (gas phase, no zero-point energy; machine-learned potential, ±3 kJ/mol)

Reactions of B[C@](C)(N)[C@@](C)(O)C(=C)F
  C=C(F)C(C)(O)[BH2-]C(C)=[NH2+]   barrier 68 kJ/mol, ΔE -43 kJ/mol